Loss of ethylene: 10 computed examples (gas phase, no zero-point energy; products apart, ions in contact; closed-shell steps only; machine-learned potential)

(barrier, reaction energy; eV)
CCC(C)(O)C1=C(C)S1 → C/C(O)=C1/SC1C.C=C: 2.00 ± 0.03, 0.29 ± 0.03
CCOC(C)=C=N → C=C.CC(=O)C=N: 2.01 ± 0.02, -0.24 ± 0.02
CCC(P)C#CF → C=C.FC=C=CP: 2.22 ± 0.02, 0.57 ± 0.02
C=NCNC(=O)OCC → C=C.C=NCNC(=O)O: 2.35 ± 0.03, 0.82 ± 0.03
N#CCC[S-] → C=C.N#C[S-]: 2.56 ± 0.02, 0.00 ± 0.02
CCCC(=S)N(S)PC → C=C.C=C(S)N(S)PC: 2.68 ± 0.03, 1.84 ± 0.03
C=C(Cl)/C(=C\CC)CC → C=C.CCC=C=C(C)Cl: 2.89 ± 0.03, 1.67 ± 0.03
O=C(O)CC[S-] → C=C.[O-]C(O)=S: 3.21 ± 0.02, 0.88 ± 0.02
CCC(=CC(=S)SN)CC → C=C.CC/C=C/C(=S)SN: 3.24 ± 0.09, 1.18 ± 0.03
C=C(C)C(=C=CCC)CC → C=C.C=C=C(CC)C(=C)C: 4.74 ± 0.02, 1.20 ± 0.02